Lowest calculated barriers found (gas phase, no zero-point energy; products apart; closed-shell steps only)

From CC/C(Br)=C/N(O)C=O
* CCC(O)(Br)/C=N/C=O, barrier 216 ± 9 kJ/mol, reaction energy -153 ± 3 kJ/mol
* CC/C(Br)=C/N=C=O.O, barrier 233 ± 9 kJ/mol, reaction energy -149 ± 3 kJ/mol
* CC[C@]1(Br)C=N[C@@H](O)O1, barrier 252 ± 3 kJ/mol, reaction energy -173 ± 3 kJ/mol
* CCC(Br)=C=NC=O.O, barrier 306 ± 3 kJ/mol, reaction energy -24 ± 3 kJ/mol

From C/C(Cl)=C\CC(C)N
* C=CC(C)Cl.CC=N, barrier 233 ± 2 kJ/mol, reaction energy +90 ± 2 kJ/mol
* C=CC(C)Cl.C=CN, barrier 260 ± 3 kJ/mol, reaction energy +102 ± 2 kJ/mol
* C=C=CCC(C)N.Cl, barrier 293 ± 2 kJ/mol, reaction energy +139 ± 2 kJ/mol
* C=CC/C=C(\C)Cl.N, barrier 312 ± 2 kJ/mol, reaction energy +79 ± 2 kJ/mol
* C[C@H]1C[C@@H]([C@H](C)Cl)N1, barrier 419 ± 2 kJ/mol, reaction energy +26 ± 2 kJ/mol

From [BH3-]C(C)C=[N+](C)C
* BC(C)CN(C)C, barrier 39 ± 2 kJ/mol, reaction energy -25 ± 2 kJ/mol
* B/C(C)=C/N(C)C.[H][H], barrier 145 ± 2 kJ/mol, reaction energy +52 ± 2 kJ/mol
* BCC(C)N(C)C, barrier 191 ± 2 kJ/mol, reaction energy -38 ± 2 kJ/mol

From O=NC1=C2C[Si]21N=O
* C=C=C(N=O)[Si]1=NO1, barrier 14 ± 9 kJ/mol, reaction energy -35 ± 9 kJ/mol
* O=[N+]=C1[C@]23C[Si@]12N3[O-], barrier 22 ± 9 kJ/mol, reaction energy +10 ± 9 kJ/mol
* O=NC1=[Si]2CC12N=O, barrier 32 ± 9 kJ/mol, reaction energy -52 ± 9 kJ/mol

From CSC1=C(Br)OCC1C
* CS[C@]1(C(=O)Br)C[C@@H]1C, barrier 205 ± 3 kJ/mol, reaction energy -21 ± 3 kJ/mol
* CS[C@]1(C(=O)Br)C[C@H]1C, barrier 217 ± 9 kJ/mol, reaction energy -20 ± 3 kJ/mol
* CSC(C(=O)Br)=C(C)C, barrier 241 ± 3 kJ/mol, reaction energy -50 ± 3 kJ/mol
* CS[C@H]1C(Br)=[O+][CH-][C@H]1C, barrier 292 ± 3 kJ/mol, reaction energy +197 ± 9 kJ/mol

From O=CN1C=C(Cl)NCC1
* Cl.O=CN1C=C=NCC1, barrier 273 ± 3 kJ/mol, reaction energy +227 ± 3 kJ/mol
* C=C.N=C(Cl)/C=N/C=O, barrier 281 ± 3 kJ/mol, reaction energy +166 ± 3 kJ/mol
* O=CN1CCN=C(Cl)C1, barrier 298 ± 3 kJ/mol, reaction energy -16 ± 3 kJ/mol
* C=CN/C(Cl)=C\N=C\O, barrier 340 ± 3 kJ/mol, reaction energy +90 ± 3 kJ/mol
* C=CN(C=O)CC(=N)Cl, barrier 349 ± 3 kJ/mol, reaction energy +31 ± 3 kJ/mol
* C=O.ClC1=NCCN=C1, barrier 365 ± 3 kJ/mol, reaction energy +152 ± 3 kJ/mol

From NN1ON1Cl
* N/[N+]([O-])=N\Cl, barrier 99 ± 8 kJ/mol, reaction energy -165 ± 2 kJ/mol

From CC1(N)CSNOC1=S
* CC1=CSNOC1=S.N, barrier 245 ± 3 kJ/mol, reaction energy +38 ± 3 kJ/mol
* C[C@]12CSNO[C@@]1(S)N2, barrier 271 ± 3 kJ/mol, reaction energy +87 ± 3 kJ/mol

From C=C(OC)[C@H](C)[C@H]1O[C@H]1N
* C=C(OC)C(C)C(=O)CN, barrier 155 ± 3 kJ/mol, reaction energy -87 ± 3 kJ/mol
* C=C(OC)[C@H](C)[C@@H](O)C=N, barrier 240 ± 3 kJ/mol, reaction energy -59 ± 3 kJ/mol
* C=C(OC)C(C)CC(N)=O, barrier 275 ± 9 kJ/mol, reaction energy -166 ± 3 kJ/mol
* C=C(OC)/C(C)=C\C(N)O, barrier 277 ± 3 kJ/mol, reaction energy -52 ± 3 kJ/mol

From CN/C=C(\C#CF)SC
* C/N=C/C(=C=CF)SC, barrier 148 ± 3 kJ/mol, reaction energy -57 ± 3 kJ/mol
* CN/C=C1\[C-]=C(F)[S+]1C, barrier 193 ± 3 kJ/mol, reaction energy +183 ± 3 kJ/mol
* CSC(=C=C(C)F)C=N, barrier 295 ± 3 kJ/mol, reaction energy -97 ± 3 kJ/mol

From CC(CN)C1=NCC1
* C=NC(=C)C(C)CN, barrier 155 ± 2 kJ/mol, reaction energy -3 ± 2 kJ/mol
* C/C=C1/CCN1.C=N, barrier 190 ± 2 kJ/mol, reaction energy +119 ± 2 kJ/mol
* C=C.CC(C#N)CN, barrier 235 ± 9 kJ/mol, reaction energy +1 ± 2 kJ/mol

From CC[C@H]1CC[Si@](O)(SCS)O1
* C=S.CC[C@H]1CC[Si@](O)(S)O1, barrier 168 ± 3 kJ/mol, reaction energy +103 ± 3 kJ/mol
* C/C=C/CC[Si](O)(O)SCS, barrier 271 ± 3 kJ/mol, reaction energy +27 ± 3 kJ/mol
* CC[C@H]1CC[Si@@H](O)O1.S=CS, barrier 281 ± 3 kJ/mol, reaction energy +177 ± 3 kJ/mol
* CC/C=C/C[Si](O)(O)SCS, barrier 312 ± 3 kJ/mol, reaction energy +25 ± 3 kJ/mol